Calculated reaction energies (electronic energies, gas phase; reactants and products apart; closed-shell steps only; ±0.6 kcal/mol)

C/[CH:1]=C(\F)[CH2:2][N:3](C)[CH3:4]>>C[CH2:1]C(F)=[CH2:2].C[N:3]=[CH2:4]
broken C2-N3, C4-H5; formed C1-H5
ΔE 14.0 kcal/mol

C[N:3](C)[CH2:2]/C(F)=C/[CH3:1]>>C[NH:3]C.FC(C=[CH2:1])=[CH2:2]
broken C1-H4, C2-N3; formed N3-H4
ΔE 19.0 kcal/mol

C/C=[C:1](\[F:2])[CH2:3]N(C)C>>CC=[C:1]=[CH:3]N(C)C.[FH:2]
broken C1-F2, C3-H4; formed F2-H4
ΔE 23.5 kcal/mol

CN(C/[C:2](F)=[CH:1]/C)[CH3:3]>>CN1C[C:2](F)([CH2:1]C)[CH2:3]1
broken C3-H4; formed C1-H4, C2-C3
ΔE -1.2 kcal/mol

---

C[SiH2]N(C)C(=[CH2:1])[O:2][CH2:3][CH3:4]>>C[SiH2]N(C)C([CH3:1])=[O:2].[CH2:3]=[CH2:4]
broken O2-C3, C4-H5; formed C1-H5
ΔE -4.0 kcal/mol

CCOC(N(C)[SiH2:2]C)=[CH2:1]>>CCO/C(=[N+](\C)[SiH-:2]C)[CH3:1]
broken Si2-H3; formed C1-H3
ΔE 31.8 kcal/mol

C[SiH2]N(C)C(=[CH2:1])[O:2][CH2:3]C>>C[SiH2]N(C)C([CH2:1][CH2:3]C)=[O:2]
broken O2-C3; formed C1-C3
ΔE -29.6 kcal/mol

C=C(N(C)[SiH2]C)[O:1][CH2:2][CH3:3]>>C=C(N(C)[SiH2]C)[OH:1].[CH2:2]=[CH2:3]
broken O1-C2, C3-H4; formed O1-H4
ΔE 19.0 kcal/mol

CC[O:3][C:2](N(C)[SiH2]C)=[CH2:1]>>CC[OH:3].C[SiH2]N(C)[C:2]#[CH:1]
broken C1-H4, C2-O3; formed O3-H4
ΔE 42.6 kcal/mol

---

CCc1c[cH:1]n(Cl)[n:2]1.F/[C:3](Cl)=[CH:4]\S>>CCC1=C[C@H:1]2N(Cl)[N:2]1[C@:3](F)(Cl)[C@H:4]2S
formed C1-C4, N2-C3
ΔE 4.2 kcal/mol

CCc1nn(Cl)[cH:2][cH:1]1.F/C(Cl)=C\[SH:3]>>CCC1=NN(Cl)[CH:2]([S:3]/C=C(\F)Cl)[CH2:1]1
broken S3-H4; formed C1-H4, C2-S3
ΔE -4.0 kcal/mol